Calculated barriers (gas phase, no zero-point energy; relative to separate molecules; closed-shell steps only; ±0.8 kcal/mol)

**CNC/C=C/CO**

| product | barrier (kcal/mol) |
|---|---|
| C=CC(O)CNC | 67 |
| CNCCC1CO1 | 72 |
| C=C=CCNC.O | 84 |

**CNC(C)N(N)CCN**

| product | barrier (kcal/mol) |
|---|---|
| C=N.CNC(C)N(C)N | 108 |

**C[C@@]1(CCF)[SiH2]CC[C@]1(C)O**

| product | barrier (kcal/mol) |
|---|---|
| CC[C@]1(C)[Si@H](F)CC[C@]1(C)O | 65 |
| C=C1CC[SiH2]C1(C)CCF.O | 65 |
| CC(=O)CC[SiH2]C(C)CCF | 84 |
| CC[SiH2]C(C)(CCF)C(C)=O | 87 |
| C.CC1(CCF)[SiH2]CCC1=O | 87 |
| C=C(O)CC[SiH2]C(C)CCF | 98 |

**FC1CBCO1.OC/C=C/CS**

| product | barrier (kcal/mol) |
|---|---|
| OC[C@H]1BCO[C@H](F)C[C@@H]1CS | 14 |
| FC1C=[BH-]C[OH+]1.OC/C=C/CS | 66 |